[1,5] hydrogen shift: 18 computed examples (electronic energies, gas phase; closed-shell steps only)

reaction energy in kcal/mol
- C=C1C=C(Cl)N(P)C1 → CC1=C[C-](Cl)[N+](=P)C1: +7.3 ± 0.6
- CCC(C)=C=C=C(C)N → C=C(N)C#CC(C)CC: -4.8 ± 0.6
- C=C1C=CCC1PCl → CC1=CC=CC1PCl: -2.3 ± 0.6
- CC1=C(N)CC(Cl)=C1S → CC1=C(S)C(Cl)=CC1N: +7.7 ± 0.6
- COC(=O)/C=C1/CCCS1 → CO/C(O)=C\C1=CCCS1: +30.2 ± 0.7
- CC1=C(S)C=CCO1 → CC1OC=CC=C1S: -0.5 ± 0.6
- C/C=N\C=C\CCC → C=C/N=C/CCCC: -0.9 ± 0.6
- C=N/C(F)=C(\N)[C@@H](C)[Si@@H](N)S → C/N=C(F)/C(N)=C(/C)[SiH](N)S: -7.1 ± 0.8
- FC1=CCCC1=S → FC1=C(S)CC=C1: +5.4 ± 0.5
- C/C=C1/C=COC(=O)O1 → C=CC1=CCOC(=O)O1: +4.3 ± 0.4
- CC(C#CO)C(=O)/C=C/CO → CC(C#CO)/C(O)=C/C=C/O: +3.4 ± 0.4
- CC1=C(C=O)C(C)NO1 → C=C1ONC(C)/C1=C/O: +14.6 ± 0.6
- CC(C)=C(C)/C(O)=C(/C)O → CC(=O)/C(O)=C(/C)C(C)C: -13.1 ± 0.4
- C=C/N=C1\[C@@H](C)[C@@H]1O → C/C=N/C1=C(C)C1O: +1.4 ± 0.6
- CC1=C(S)C=CCO1 → C=C1OCCC=C1S: +1.7 ± 0.6
- CC1=C(N)CC(Cl)=C1S → CC1=C(S)C(Cl)C=C1N: -0.3 ± 0.6
- C#CC(/C=[NH+]/C)=C1/[BH2-]O1 → C=C=C(/C=N/C)C1=[O+][BH2-]1: +11.2 ± 0.6
- C/C(O)=N/C(=C/N)C(S)Br → CC(=O)/N=C(\CN)C(S)Br: -2.1 ± 0.7